Isomers, calculated energies in eV (gas phase, no zero-point energy; best shapes found; ±0.018 eV)

C=CCC(=O)S  0.00
C=CCC(O)=S  0.09
O[C@@]12C[C@@H]1CS2  1.12